Calculated reactions and barriers (gas phase, electronic energies; reactants and products apart; closed-shell steps only)

CC(Cl)(C=N)[NH2:3].CO[CH:1]1C[O:2]1>>CO[C@H:1](C[OH:2])[NH:3][C@](C)(Cl)C=N
broken C1–O2, N3–H4; formed C1–N3, O2–H4
activation energy 146 ± 3 kJ/mol; ΔE = -126 ± 3 kJ/mol

COC1[CH2:1][O:2]1.C[C:3](C=N)([NH2:4])[Cl:5]>>COC([CH2:1][Cl:5])[OH:2].C[C:3](C=N)=[NH:4]
broken C1–O2, C3–Cl5, N4–H6; formed C1–Cl5, O2–H6
activation energy 196 ± 3 kJ/mol; ΔE = -88 ± 3 kJ/mol

---

CO[C@H:1]([F:2])[C@@H:3]1C[C@@H]1C>>CO/[CH:1]=[C:3]1\CC1C.[FH:2]
broken C1–F2, C3–H4; formed F2–H4
activation energy 250 ± 2 kJ/mol; ΔE = +118 ± 2 kJ/mol

CO[C@H](F)[C@@H:1]1[CH2:2][C@@H:3]1C>>COC(F)[C:1](=[CH2:2])[CH2:3]C
broken C1–H4, C2–C3; formed C3–H4
activation energy 308 ± 9 kJ/mol; ΔE = -25 ± 2 kJ/mol

C[C@@H]1[C@H:3]([C@@H:2](F)[O:1]C)[CH2:4]1>>CC(/[CH:3]=[CH:2]/F)[CH2:4][O:1]C
broken O1–C2, C3–C4; formed O1–C4
activation energy 344 ± 3 kJ/mol; ΔE = +15 ± 2 kJ/mol

---

ClC/C(=C1\CC1=[O:2])[CH3:1]>>ClCC(C1=C([OH:2])C1)=[CH2:1]
broken C1–H3; formed O2–H3
activation energy 183 ± 2 kJ/mol; ΔE = +41 ± 2 kJ/mol

C/C(=C1\C(=O)[CH2:3]1)[CH2:1][Cl:2]>>CC(C1=[CH:3]C1=O)=[CH2:1].[ClH:2]
broken C1–Cl2, C3–H4; formed Cl2–H4
activation energy 207 ± 2 kJ/mol; ΔE = +36 ± 2 kJ/mol